Calculated reaction energies (electronic energies, gas phase; relative to separate molecules; products apart, ions in contact; closed-shell steps only; from a machine-learned potential)

Reactions of C=C1CO/C(=N/C)N1
- C/N=C1\N=C(C)CO1: ΔE -24 ± 2 kJ/mol
- C=N[C@@]12N[C@]1(C)CO2: ΔE 182 ± 2 kJ/mol
- C=C(CO)N=C=NC: ΔE 73 ± 2 kJ/mol

Reactions of NC1=CN1S.OC1(F)CPC1
- NC1=NC1P1CC(O)(F)C1.S: ΔE -230 ± 3 kJ/mol

Reactions of C/C(Br)=C1/CCC1=N
- C=C(Br)C1=C(N)CC1: ΔE 13 ± 2 kJ/mol
- CC1=C(Br)CCC1=N: ΔE -104 ± 2 kJ/mol
- CC/C(C#N)=C(/C)Br: ΔE -84 ± 2 kJ/mol
- C/C(Br)=C/CCC#N: ΔE -78 ± 2 kJ/mol

Reactions of Cc1ccc(CC=[OH+])cc1
- Cc1ccc2c(c1)[OH+]CC2: ΔE 17 ± 2 kJ/mol

Reactions of N#Cc1ccc(CCOC=O)cc1
- C=Cc1ccc(C#N)cc1.O=CO: ΔE 58 ± 4 kJ/mol
- N#CC1=CCC2=CC1C(=O)OCC2: ΔE 237 ± 4 kJ/mol

Reactions of CC#CCC(=[OH+])C(C)(C)C
- C/C=C1\CC(C(C)(C)C)=[O+]1: ΔE 4 ± 2 kJ/mol
- CC#CC.CC(C)(C)C#[O+]: ΔE 63 ± 2 kJ/mol

Reactions of O=COCCC(F)(F)F
- C=CC(F)(F)F.O=CO: ΔE 73 ± 3 kJ/mol
- OCCC(F)(F)F.[C-]#[O+]: ΔE 47 ± 3 kJ/mol
- F.O=COCC=C(F)F: ΔE 131 ± 3 kJ/mol
- CCC(F)(F)F.O=C=O: ΔE -92 ± 3 kJ/mol
- FC1OCCC(F)(F)O1: ΔE 22 ± 3 kJ/mol
- C=O.O=CCC(F)(F)F: ΔE 142 ± 3 kJ/mol

Reactions of CC(=O)C1=CCC1(C)N
- C=C/C(C(C)=O)=C(\C)N: ΔE -73 ± 3 kJ/mol
- CC(=N)CC=C=C(C)O: ΔE 63 ± 3 kJ/mol
- C=C1CC=C1C(C)=O.N: ΔE 80 ± 3 kJ/mol
- CC(=O)[C@@]12CC[C@]1(C)N2: ΔE 31 ± 3 kJ/mol

Reactions of C=C=NC12CCNN1CNC2
- C#C/N=C1\CCNNCNC1: ΔE 89 ± 3 kJ/mol
- C=C=NC1(CN=C)CCNN1: ΔE 33 ± 3 kJ/mol
- C=C=NC1CCNN1CN=C: ΔE 56 ± 3 kJ/mol
- C=C=NC1=NNCC1.C=NC: ΔE 91 ± 3 kJ/mol
- C=C=NC1(CCN)CNC=N1: ΔE -102 ± 3 kJ/mol

Reactions of CC(=O)OC(C)c1ccc(F)cc1
- C=Cc1ccc(F)cc1.CC(=O)O: ΔE 65 ± 4 kJ/mol
- C/C=C1\C=CC(F)=CC1OC(C)=O: ΔE 127 ± 4 kJ/mol
- C=C=O.CC(O)c1ccc(F)cc1: ΔE 168 ± 4 kJ/mol
- C=C1O[C@@H](C)C2=CC=C(F)[C@@H](C2)O1: ΔE 292 ± 4 kJ/mol

Reactions of C=C(OC)OCSC
- CCC(=O)OCSC: ΔE -160 ± 2 kJ/mol
- C=C=O.COCSC: ΔE 40 ± 2 kJ/mol
- C#COC.CSCO: ΔE 180 ± 2 kJ/mol
- C=COCSC.C=O: ΔE 66 ± 2 kJ/mol

Reactions of CCOC(P)(CO)C(C)=N
- CC(=N)C(=P)CO.CCO: ΔE 51 ± 3 kJ/mol
- CCO[C@@]1(P)CO[C@]1(C)N: ΔE 31 ± 3 kJ/mol
- C=C(N)C(P)(CO)OCC: ΔE 21 ± 3 kJ/mol
- C=C.CC(=N)C(O)(P)CO: ΔE 76 ± 3 kJ/mol
- CC(=N)/C(P)=C/O.CCO: ΔE 40 ± 3 kJ/mol
- C=O.CCOC(P)C(C)=N: ΔE 91 ± 3 kJ/mol
- C.CCOC1(CO)PC1=N: ΔE 138 ± 3 kJ/mol
- C.CCOC(P)(C#N)CO: ΔE 34 ± 3 kJ/mol